Lowest calculated barriers found (gas phase, electronic energies; reactants and products apart; closed-shell steps only; from a machine-learned potential)

reaction, reaction energy, barrier (kcal/mol)
C/C=C1\CCO1.C=CSC(=S)Br -> CC(CCSC(=S)Br)C1=CCO1 | -25.4 ± 0.8 | 29.7 ± 0.8
C/C=C1\CCO1.C=CSC(=S)Br -> C=CC1(CCSC(=S)Br)CCO1 | -26.8 ± 0.8 | 32.6 ± 0.8
C=NC(=C)COCC -> CCOCC1=NCC1 | 2.0 ± 0.6 | 38.4 ± 0.6
C=NC(=C)COCC -> C/N=C1\COC(C)C1 | -21.6 ± 0.6 | 60.2 ± 2.1
C=NC(=C)COCC -> CCOC1C/C1=N/C | 20.0 ± 0.6 | 63.7 ± 0.6
C=NC(=C)COCC -> C=NC1(C)CCOC1 | -14.7 ± 0.6 | 66.5 ± 2.1
C=NC(=C)COCC -> C=C.C=NC(=C)CO | 18.3 ± 0.6 | 70.4 ± 0.6
CN(S)PC#N.C[C@H]1O[C@@]1(C)S -> C[C@H]1O[C@@]1(C)SC(=N)PN(C)S | -7.7 ± 0.8 | 46.7 ± 0.8
CS/C=N/CN.NC1NNCS1 -> CS[C@H](NCN)N[C@@H]1NNCS1 | -10.0 ± 0.8 | 41.8 ± 0.8
N[C@H]1O[C@@H]2CC=N[C@H]1O2 -> N=C[C@H]1N=CC[C@@H](O)O1 | 9.3 ± 0.6 | 57.0 ± 0.7
N[C@H]1O[C@@H]2CC=N[C@H]1O2 -> C=C/N=C\C(N)OC=O | 14.6 ± 0.6 | 57.6 ± 0.6
N[C@H]1O[C@@H]2CC=N[C@H]1O2 -> N[C@H]1OC=CC=N[C@H]1O | 9.1 ± 0.6 | 74.2 ± 0.7
C=CC(O)(BCN)CS -> C/C=C(\O)BCN.C=S | 19.5 ± 0.6 | 36.0 ± 0.6
C=CC(O)(BCN)CS -> C=C/C(BCN)=C\S.O | 5.1 ± 0.6 | 69.5 ± 0.7
C=CC(O)(BCN)CS -> C=CC(O)BCN.C=S | 34.8 ± 0.6 | 88.7 ± 0.6
C/C(Br)=C(\F)C(C)N -> C=C/C(F)=C(/C)Br.N | 14.0 ± 0.6 | 73.2 ± 0.6
C/C(Br)=C(\F)C(C)N -> Br.C=C=C(F)C(C)N | 35.8 ± 0.6 | 73.6 ± 0.6
C/C(Br)=C(\F)C(C)N -> C/C(F)=C(\Br)C(C)N | -1.0 ± 0.6 | 75.7 ± 0.6
C/C(Br)=C(\F)C(C)N -> C[C@H](Br)[C@]1(F)N[C@H]1C | 5.8 ± 0.6 | 76.1 ± 0.6
C#CC(O)PS.FCNS -> C=C(SNCF)C(O)PS | -40.7 ± 0.7 | 47.9 ± 2.1